Isomers by computed energy, kJ/mol (gas phase, electronic energies; best shapes found; from a machine-learned potential, ±3 kJ/mol)

isomer,energy
C=C(CNCO)C(O)=C=N,0
C/C(CNCO)=C(/[O-])C#[NH+],66
CC1(CNCO)OC1=C=N,91
C/C(=C/NCO)OC#CN,97

isomer,energy
CC1(F)NCCS1,0
CSC/N=C(\C)F,56
C=NC(C)(F)SC,76
C=[N+](C)C(C)(F)[S-],178

isomer,energy
C[C@H]1[C@H]2C[C@H](Cl)[C@](C)(C2)[C@H]1S,0
CC1(C)[C@@H](Cl)CC[C@]2(C)S[C@H]12,10
CC1=CC[C@H](Cl)C(C)(C)[C@H]1S,17
CC1=CC[C@@H](C)[C@](C)(Cl)[C@H]1S,21
C/C(C=S)=C/CC(Cl)C(C)C,94
C/C=C/CC(Cl)C(C)(C)C=S,118

isomer,energy
CC/C=C1\CO[C@H](C)[C@H]1C,0
C=C(/C(C)=C/C)C(O)CC,35
C/C=C(C)/C(=C/CC)CO,46
CC[C@H]1C(CO)=C(C)[C@@H]1C,62
C/C=C(\C)C1(CCC)CO1,82

isomer,energy
C=C1CC(F)C=C1Br,0
CC1=C(Br)C=C(F)C1,0
CC1C=C(F)C=C1Br,7
CC1=CC(F)C=C1Br,15

isomer,energy
NC1(S)SCCCC1=S,0
NC1(S)SCCC=C1S,3
NC(=S)/C(S)=C\CCS,5
N[C@]12SCCC[C@@]1(S)S2,5
N=C(S)/C(S)=C\CCS,56
N/C(S)=C(S)\C=C/CS,65
[NH3+]C1([S-])SCCC=C1S,66
[NH3+]C1(S)SCC=C[C-]1S,205